Computed activation energies (gas phase, no zero-point energy; relative to separate molecules)

product, barrier (kJ/mol)

# C#N.ClC/C=C\Cc1ccccc1
N=CC(/C=C/c1ccccc1)CCl	149 ± 4  (addition)
N=CC(/C=C/Cl)Cc1ccccc1	156 ± 4  (addition)

---

# C#N.ClC/C=C/Cc1ccccc1
C=NC(/C=C/c1ccccc1)CCl	173 ± 4  (addition)

---

# C#N.Nc1ccc(/C=C/CCl)cc1
NC1=C[C@@H]2N=C[C@H](CCl)C=C2C=C1	139 ± 4  ([4+2] cycloaddition)
N[C@]12C=C[C@](/C=C/CCl)(C=C1)C=N2	177 ± 4  ([4+2] cycloaddition)
N#CC1C=C(N)CC=C1/C=C/CCl	229 ± 4  (addition)

---

# C#N.CP(C)/C=C\CCl
CP(C)C(C=N)/C=C/Cl	152 ± 3  (addition)
CP(C)[C@@H]1C=N[C@@H]1CCl	284 ± 9  ([2+2] cycloaddition)
C/N=C\C(/C=P/C)CCl	313 ± 3
CP1CN=CC(CCl)C1	355 ± 3
CCl.CP(C)/C=C\C#N	467 ± 3

---

# C#N.FC/C=C/CCl
N=CC(/C=C/Cl)CF	153 ± 2  (addition)
N=CC(/C=C\Cl)CF	156 ± 2  (addition)
N=CC(/C=C\F)CCl	156 ± 2  (addition)
N=CC(/C=C/F)CCl	160 ± 2  (addition)
C=NC(/C=C\F)CCl	182 ± 2  (addition)
C=NC(/C=C/F)CCl	184 ± 2  (addition)
C=NC(/C=C\Cl)CF	192 ± 2  (addition)
C=CC(CCl)/N=C\F	239 ± 2

---

# C#N.OB(O)/C=C/CCl
N=CC(/C=C\Cl)B(O)O	157 ± 3  (addition)
C=NC(/C=C\Cl)B(O)O	188 ± 3  (addition)
C=NC(/C=C/Cl)B(O)O	196 ± 3  (addition)
N=COB(O)/C=C/CCl	242 ± 3  (addition)
OB(O)/C=C/C/N=C\Cl	253 ± 3
OB(O)[C@@H]1C=NC[C@H]1Cl	265 ± 3

---

# C#N.ClC/C=C\C1CC1
N=CC(C=C1CC1)CCl	172 ± 3  (addition)
C=NC(/C=C/Cl)C1CC1	196 ± 3  (addition)
C=NC(C=C1CC1)CCl	208 ± 3  (addition)

---

# C#N.O=[N+]([O-])/C=C/CCl
[O-][N+]1=CC(CCl)N=CO1	127 ± 3  ([4+2] cycloaddition)
N=CO[N+]([O-])=C=CCCl	227 ± 3  (addition)
O=NO.[C-]#[N+]/C=C/CCl	290 ± 3
C#[N+][O-].O=N/C=C/CCl	387 ± 3  (substitution at oxygen)

---

# C#N.[SiH3]/C=C\CCl
N=CC([SiH3])/C=C/Cl	147 ± 2  (addition)
C=NC(C=[SiH2])CCl	184 ± 2  (addition)
C=NC([SiH3])/C=C/Cl	185 ± 2  (addition)
N=CC(C=[SiH2])CCl	190 ± 2  (addition)
C=N[SiH2]/C=C\CCl	211 ± 2  (addition)

---

# F.NC(=O)/C=C\CCl
N/C(O)=C/C(F)CCl	107 ± 2  (addition)
N.O=C(F)/C=C\CCl	136 ± 2
NC(=O)C(F)CCCl	198 ± 2  (addition)
NC(=O)CC(F)CCl	205 ± 2  (addition)

---

# F.FC(F)(F)/C=C\CCl
FC(CCl)CC(F)(F)F	194 ± 3  (addition)
FC(CCCl)C(F)(F)F	226 ± 3  (addition)

---

# CS(=O)/C=C/CCl.F
C[S+](O)[CH-]C(F)CCl	82 ± 2  (addition)
CS(=O)CC(F)CCl	203 ± 2  (addition)
CS(=O)C(F)CCCl	212 ± 2  (addition)
C.O=S(F)/C=C/CCl	273 ± 2